Calculated reactions, lowest barriers found (electronic energies, gas phase; reactants and products apart)

From CC1=NSCCO1

| product | reaction energy (kcal/mol) | barrier (kcal/mol) | kind |
|---|---|---|---|
| C/C([O-])=N/[S+]1CC1 | 25 ± 1 | 54 ± 1 | [1,4] shift of a group |
| C=C1NSCCO1 | 21 ± 1 | 69 ± 1 | [1,3] hydrogen shift |
| C=CSNC(C)=O | -1 ± 1 | 78 ± 1 |  |
| C=C=NSCCO | 33 ± 1 | 78 ± 1 |  |

* * *

From C/C=N/C(N)=S.CC[SiH2]O

| product | reaction energy (kcal/mol) | barrier (kcal/mol) | kind |
|---|---|---|---|
| CC/N=C(/N)S[SiH](O)CC | -36 ± 1 | 16 ± 1 | addition |
| CC[Si@H](O)[C@H](C)/N=C(/N)S | -16 ± 1 | 31 ± 1 | addition |
| CCC(C)N([SiH2]O)C(N)=S | -41 ± 1 | 52 ± 1 |  |

* * *

From CC/N=C/N=C(/C)NC

| product | reaction energy (kcal/mol) | barrier (kcal/mol) | kind |
|---|---|---|---|
| CCN/C=N\C(C)=N\C | 2 ± 1 | 8 ± 1 | [1,5] hydrogen shift |
| CCN(C)/C=N\C(C)=N | 8 ± 1 | 76 ± 1 | [1,5] shift of a group |
| C.CCN=C=NC(C)=N | 17 ± 1 | 90 ± 1 | loss of methane |

* * *

From C=C(C)C(O)(CBr)CC(=S)S

| product | reaction energy (kcal/mol) | barrier (kcal/mol) | kind |
|---|---|---|---|
| C=C(C)C(=O)CBr.C=C(S)S | 20 ± 1 | 41 ± 1 |  |
| C=C1CC(S)(S)CC1(O)CBr | -6 ± 1 | 43 ± 1 |  |
| CC1(C)SC(=S)CC1(O)CBr | -22 ± 1 | 47 ± 1 |  |
| C[C@H]1CSC(=S)C[C@@]1(O)CBr | -16 ± 1 | 50 ± 1 |  |
| C[C@H]1CSC(=S)C[C@]1(O)CBr | -20 ± 1 | 61 ± 2 |  |
| C=C(C)/C(=C/Br)CC(=S)S.O | 11 ± 1 | 71 ± 1 | loss of water |
| C=C(C)C(C)(O)CBr.S=C=S | -6 ± 1 | 82 ± 1 |  |